Computed reactions, easiest found (gas phase, no zero-point energy; reactants and products apart; closed-shell steps only)

{
 "reactant": "C#CC(Cl)CN.ClC1=CSC1",
 "reactions_kcal_mol": [
  {
   "product": "C=C([C@@H]1SC=C1Cl)[C@@H](Cl)CN",
   "barrier": 36.5,
   "reaction_energy": -40.6,
   "error": 0.8,
   "type": "addition"
  },
  {
   "product": "C=C([C@@H]1SC=C1Cl)[C@H](Cl)CN",
   "barrier": 41.8,
   "reaction_energy": -41.1,
   "error": 0.8,
   "type": "addition"
  },
  {
   "product": "Cl[C@@H]1[C-]=C[C@@]2(Cl)CS[C@H]2[NH2+]C1",
   "barrier": 46.2,
   "reaction_energy": 26.6,
   "error": 0.9,
   "type": "[5+2] cycloaddition"
  },
  {
   "product": "C=C(C1=C(Cl)CS1)C(Cl)CN",
   "barrier": 77.0,
   "reaction_energy": -45.2,
   "error": 0.8,
   "type": "addition"
  }
 ]
}

{
 "reactant": "C=CC(C)=O.[SiH4]",
 "reactions_kcal_mol": [
  {
   "product": "C/C=C(/C)O[SiH3]",
   "barrier": 26.8,
   "reaction_energy": -41.2,
   "error": 0.4,
   "type": "addition"
  },
  {
   "product": "C/C(O)=C/C[SiH3]",
   "barrier": 37.7,
   "reaction_energy": -20.7,
   "error": 0.4,
   "type": "addition"
  },
  {
   "product": "C=CC(C)O[SiH3]",
   "barrier": 38.0,
   "reaction_energy": -35.9,
   "error": 0.4,
   "type": "addition"
  },
  {
   "product": "CC(=O)C(C)[SiH3]",
   "barrier": 44.6,
   "reaction_energy": -31.0,
   "error": 0.4,
   "type": "addition"
  },
  {
   "product": "CC(=O)CC[SiH3]",
   "barrier": 52.8,
   "reaction_energy": -30.1,
   "error": 0.5,
   "type": "addition"
  },
  {
   "product": "C/C=C(\\C)O[SiH3]",
   "barrier": 55.3,
   "reaction_energy": -40.9,
   "error": 0.4,
   "type": "addition"
  }
 ]
}

{
 "reactant": "CN1CONCC1=O",
 "reactions_kcal_mol": [
  {
   "product": "CN1C[NH+]([O-])CC1=O",
   "barrier": 55.9,
   "reaction_energy": 16.1,
   "error": 2.1,
   "type": "[1,2] shift of a group"
  },
  {
   "product": "CN(CO)C(=O)C=N",
   "barrier": 61.8,
   "reaction_energy": -26.4,
   "error": 2.1
  },
  {
   "product": "CN1CONC=C1O",
   "barrier": 68.5,
   "reaction_energy": 27.9,
   "error": 0.6,
   "type": "[1,3] hydrogen shift"
  },
  {
   "product": "CN1COC(N)C1=O",
   "barrier": 72.8,
   "reaction_energy": -36.1,
   "error": 0.6
  },
  {
   "product": "C/N=C/ONCC=O",
   "barrier": 80.4,
   "reaction_energy": 22.9,
   "error": 0.6
  },
  {
   "product": "C[NH+]1CONC=C1[O-]",
   "barrier": 83.6,
   "reaction_energy": 44.3,
   "error": 0.6,
   "type": "hydrogen shift"
  },
  {
   "product": "CN1CON2CC12O",
   "barrier": 86.8,
   "reaction_energy": 40.6,
   "error": 0.6
  }
 ]
}

{
 "reactant": "C=C=C(N)NOC(N)F",
 "reactions_kcal_mol": [
  {
   "product": "C=CC(=N)N.NC(=O)F",
   "barrier": 24.4,
   "reaction_energy": -74.6,
   "error": 0.6
  },
  {
   "product": "C=C(OC(N)F)C(=N)N",
   "barrier": 40.1,
   "reaction_energy": -64.2,
   "error": 2.1,
   "type": "[1,3] shift of a group"
  },
  {
   "product": "C=C=C(N)NOC=N.F",
   "barrier": 46.5,
   "reaction_energy": 11.6,
   "error": 0.6,
   "type": "loss of hydrogen fluoride"
  }
 ]
}